[1,3] hydrogen shift: 4 computed examples (gas phase, no zero-point energy; closed-shell steps only; machine-learned potential)

reaction energy in kcal/mol
- [BH3-][SH+]CS(C)(=O)=O → [BH3-][SH+]CS(=C)(=O)O: 47 ± 1
- CC(C)c1cccc([O-])c1 → CC(C)c1[c-]c(O)ccc1: 35 ± 1
- O=C[C@H](O)[C@@H]1CO1 → O/C=C(/O)C1CO1: 6 ± 1
- C=C1OC=CN=C1C(=O)S → C=C1[O+]=CC=NC1C(=O)[S-]: 49 ± 2